CP(C)C1CO1 with 6 partners: lowest computed barriers found (gas phase, no zero-point energy; reactants and products apart; closed-shell steps only)

| partner | products | barrier (kcal/mol) | reaction energy (kcal/mol) |
|---|---|---|---|
| hydrogen fluoride | CP(C)C(O)CF | 43.8 ± 0.5 | -24.0 ± 0.5 |
| 2-methoxybutadiene | CO/C(C)=C/CC1(P(C)C)CO1 | 50.9 ± 2.2 | -25.5 ± 0.8 |
| isoprene | C/C=C(/C)CC1(P(C)C)CO1 | 53.4 ± 2.1 | -23.4 ± 0.8 |
| trimethylphosphine | CP(C)C1COP1(C)(C)C | 58.2 ± 2.3 | -24.7 ± 0.7 |
| acetic acid | CC(=O)OCOCP(C)C | 66.0 ± 0.7 | -20.2 ± 0.7 |
| water | C.CP(O)C1CO1 | 71.3 ± 0.5 | -10.6 ± 0.5 |